Calculated relative energies of isomers, kJ/mol (electronic energies, gas phase; best shapes found; from a machine-learned potential, ±1.9 kJ/mol)

isomer,energy
O=C(F)/C=C\CC=S,0
FC1C=CCC(=S)O1,8
FC1C=CC=C(S)O1,11
FC1C=COC(=S)C1,15
O=C/C=C\CC(F)=S,51
OC(F)/C=C\C=C=S,80

isomer,energy
CBOC1=C(C)CCO1,0
CBC1(C)CCOC1=O,26
C=CC(C)(BC)C(=O)O,58
CBC(C)(C=O)CC=O,125

isomer,energy
C=CCCC(=O)OC,0
COCC1CCC1=O,94
CO[C@]12CC[C@H]1CO2,164

isomer,energy
CCCCC(O)OC(C)=O,0
CC[C@H]1C[C@@H](O)O[C@@H](C)O1,48
CC[C@@H](CC=O)O[C@H](C)O,86
C/C=C/C[C@@H](O)O[C@@H](C)O,101
C=COC(CC)CC(O)O,129
C/C=C/O[C@H](C)O[C@@H](C)O,131

isomer,energy
N#CN/C=C/F,0
N=C=C(F)C=N,67
N=C1NC=C1F,84
N=C1N2CC12F,163
NC1=NC=C1F,164
FC12[CH-][NH+]=C1N2,361

isomer,energy
C[Si]1(F)CC=NC1,0
[C-]#[N+]C[Si](C)(C)F,39
C[Si]1(F)[CH-][NH+]=CC1,103
C=C/N=C\[SiH](C)F,119
C=[Si](F)C/N=C\C,221